Substituent effects on [R]C1=CC1 with hydrazine (addition), calculated (electronic energies, gas phase; relative to separate molecules; lowest routes found; machine-learned potential, ±0.6 kcal/mol)

R = trifluoromethyl: FC(F)(F)C1=CC1.NN → N[NH2+]C1(C(F)(F)F)[CH-]C1

| R | barrier (kcal/mol) | reaction energy (kcal/mol) |
|---|---|---|
| bromo | 14.9 | 12.4 |
| methoxycarbonyl | 20.8 | 13.9 |
| fluoromethyl | 22.1 | 17.4 |
| allyl | 25.4 | 20.7 |
| trifluoromethyl | 25.5 | 12.9 |
| isopropyl | 33.6 | 23.7 |